Computed reactions and their energies (electronic energies, gas phase; reactants and products apart; ±0.03 eV)

CCC1(C)NC(C)=C1C

| product | reaction energy (eV) |
|---|---|
| CC/C(C)=C(\C)C(C)=N | -0.49 |
| C=C.CC1=C(C)C(C)N1 | 1.28 |
| C.CCC1=NC(C)=C1C | 1.85 |

* * *

CCCSCCl.N/N=C/C1=CO1

| product | reaction energy (eV) |
|---|---|
| CCCS[C@H](Cl)[C@@H]1[OH+][C-]1/C=N/N | -0.47 |